Calculated relative energies of isomers, kcal/mol (gas phase, no zero-point energy; best shapes found; machine-learned potential)

| isomer | energy |
|---|---|
| BrC1=C2CSC2CS1 | 0.0 |
| C=C1[C@H]2CS[C@]1(Br)S2 | 6.1 ± 0.6 |
| Br[C@]12C[C@]13S[C@@H]3CS2 | 16.8 ± 0.6 |

| isomer | energy |
|---|---|
| O=C1/C(=C\O)NCC1O | 0.0 |
| O=C1C(CO)=NCC1O | 1.4 ± 0.6 |
| OCC1=NCC(O)=C1O | 3.8 ± 0.7 |
| C/N=C(/CO)C(=O)C=O | 20.9 ± 0.6 |
| OCC1=NC[C@H]2O[C@@]12O | 21.4 ± 0.6 |
| O=C1[C@H](O)CN[C@]12CO2 | 21.6 ± 0.6 |
| O=C=C(CO)NCC=O | 27.3 ± 0.6 |
| O=C1[C@H]2CN[C@]1(CO)O2 | 29.6 ± 0.7 |
| O[C@H]1CN=C2CO[C@]21O | 35.5 ± 0.7 |

| isomer | energy |
|---|---|
| NC1=CCC(F)=C1 | 0.0 |
| NC1=CC=C(F)C1 | 1.6 ± 0.5 |
| NC1=CC(F)C=C1 | 2.6 ± 0.5 |
| NC1=CC=CC1F | 2.9 ± 0.5 |
| N=C1C[C@H]2[C@@H](F)[C@@H]12 | 29.5 ± 0.5 |
| N=C1[C@H]2[C@@H](F)C[C@@H]12 | 40.3 ± 0.5 |

| isomer | energy |
|---|---|
| C=C1CC[C@H]2O[C@@H](F)P=C2S1 | 0.0 |
| C=C1CCP2C(=COC2F)S1 | 2.9 ± 0.8 |
| C=CC(=C)SC1=COC(F)P1 | 23.0 ± 0.8 |
| C=C[C-]1C[C@H]2O[C@@H](F)PC2=[S+]1 | 40.6 ± 0.8 |
| C=C/C(C)=[S+]/C1=COC(F)[P-]1 | 47.7 ± 2.1 |
| C=CC(=C)SC1=C[OH+]C(F)[P-]1 | 83.0 ± 0.8 |

| isomer | energy |
|---|---|
| C=C1C(=O)OCN1CS | 0.0 |
| C=C1C(=O)SCN1CO | 0.8 ± 0.6 |
| CC1=[N+](C[S-])COC1=O | 20.5 ± 0.6 |
| OC1=C2CSCN2CO1 | 20.6 ± 0.6 |
| C=C1N2COC1(O)SC2 | 24.8 ± 0.7 |
| C=C1C(=O)OC[NH+]1C[S-] | 34.0 ± 0.6 |

| isomer | energy |
|---|---|
| C=C1C(CCN)=CCC1C | 0.0 |
| C=C1CC(CC)=C1CCN | 23.5 ± 0.7 |
| C=C=C(CC=N)C(C)CC | 28.2 ± 0.7 |
| C=C=C(CCN)C(=C)CC | 31.1 ± 0.7 |
| C=C1/C(=C(/C)CC)C1CN | 43.4 ± 0.7 |